Calculated relative energies of isomers, kJ/mol (electronic energies, gas phase; best shapes found)

isomer,energy
N/C=N/CC(N)=S,0
NC1=NCC1(N)S,102 ± 2
N=C1NCC1(N)S,102 ± 2
C=N/C(N)=C(/N)S,110 ± 2
N[C@@]12CN[C@]1(N)S2,142 ± 2
NC1=NCC1([NH3+])[S-],181 ± 2
N[C@@]12NC[C@]1(S)N2,207 ± 2

isomer,energy
O=C(F)/C=C\Br,0
O=C(Br)/C=C\F,33 ± 2
O=C=C(F)CBr,123 ± 2
O=C1[C@@H](Br)[C@H]1F,200 ± 2

isomer,energy
C=C1CCC(=N)/C1=N/O,0
CC1=CCC(N)=C1N=O,7 ± 9
CC1=C(N=O)C(=N)CC1,37 ± 9
CC1=C(N=O)C(N)=CC1,43 ± 9

isomer,energy
COCC(=O)OC/C=C/C#N,0
COCC(=O)OC/C=C\C#N,3 ± 3
C=CC(C#N)OC(=O)COC,25 ± 3
C=CC(C#N)O/C(O)=C\OC,137 ± 3
C=CC1(OC(=O)COC)C=N1,167 ± 3

isomer,energy
CO[C@@](S)(Cl)[C@@H](C)O,0
C[C@@H](O)[C@@](C)(Cl)OS,24 ± 2
C[C@@H](O)[C@](C)(S)OCl,128 ± 2

isomer,energy
CC(=C=C=O)CSC(C)C,0
CC(C)S[C@@H]1C(=C=O)[C@@H]1C,14 ± 3
CC1=C([C]O)C1SC(C)C,264 ± 3

isomer,energy
CP1CC=CCC1,0
C=C/C=C/P(C)C,61 ± 2
C/C=C/C1CP1C,76 ± 2
C/C=C\C1CP1C,79 ± 2
CP(C)C1C=CC1,113 ± 2
C=CCC=P(=C)C,229 ± 2

isomer,energy
[SiH2]=C1C=CC1,0
C=C1C=C1[SiH3],15 ± 2
C1[C@]23C[C@]12[SiH2]3,25 ± 2
[SiH3]C1=CC=C1,63 ± 2
[SiH3]C12C=C1C2,122 ± 2

isomer,energy
C=CC(OC(=O)CC(=C)C)C(N)=O,0
C=CC(OC(=O)CC1CC1)C(N)=O,37 ± 4
C=C[C@@H]1O/C(=C\C2CC2)O[C@]1(N)O,166 ± 4

isomer,energy
C/C=C(\OC(=O)CC)[Si](C)(C)C,0
CCC(=O)OC/C=C/[Si](C)(C)C,10 ± 4
C=CC(OC(=O)CC)[Si](C)(C)C,19 ± 4